Ring closure (ring of 4), calculated (gas phase, electronic energies; closed-shell steps only; from a machine-learned potential)

reaction energy in kcal/mol
C=C/C=C(/P)C=O | O=CC1(P)C=CC1 | 12.1 ± 0.5
C=C(C(=O)CC)C(C)C | CCC1=C(C(C)C)CO1 | 26.9 ± 0.4
C=NC(=C=O)N1CC1 | O=C1CN=C1N1CC1 | -14.3 ± 0.6
C=C=C(OC(N)C=O)C(=C)O | C=C1CC(O)=C1OC(N)C=O | -10.4 ± 0.8
C=C(C=C=O)N(C)OC | CON(C)C1=CC(=O)C1 | -3.5 ± 0.6
CCC(/C=C(/C)Cl)=C(/C)N | CCC1=C[C@](C)(Cl)[C@]1(C)N | 7.6 ± 0.7
C=C/N=C(/F)Br | FC1(Br)CC=N1 | 9.2 ± 0.4
C=C(CSC)/C(C)=C(\C)Cl | CSCC1=C(C)C(C)(Cl)C1 | 0.5 ± 0.7
C=C/C(=C/C)OCCl | CC1CC=C1OCCl | 7.4 ± 0.6
[SiH3]/C=C/C=S | [SiH3]C1C=CS1 | 4.1 ± 0.4
CO/C(Br)=C(Cl)\C=C\O | CO[C@]1(Br)C(Cl)=C[C@@H]1O | 4.5 ± 0.6
C=C/C(=C\Br)N(C)C(=O)Cl | CN(C(=O)Cl)C1=CCC1Br | 2.6 ± 0.7